Calculated start, saddle point and product (gas phase, electronic energies; from a machine-learned potential, ±3 kJ/mol)

C[O-].FC(F)c1ccccc1 → CO.F[C-](F)c1ccccc1 (hydrogen transfer between molecules)

Start (Å)
C 2.153 0.246 0.956
C 2.443 1.604 1.016
C 1.525 2.530 0.521
C 0.327 2.094 -0.033
C 0.026 0.734 -0.099
C 0.948 -0.181 0.399
C 0.617 -1.641 0.321
F 1.604 -2.300 -0.381
F 0.662 -2.194 1.582
H 2.857 -0.482 1.337
H 3.376 1.942 1.448
H 1.750 3.588 0.568
H -0.383 2.816 -0.417
H -0.906 0.331 -0.519
H -0.363 -1.827 -0.135
C -3.301 -1.405 -1.206
O -1.990 -1.177 -0.921
H -3.761 -2.226 -0.608
H -3.495 -1.689 -2.268
H -3.964 -0.525 -1.028

Saddle point (Å), 39 kJ/mol above the start
C 1.519 0.645 0.746
C 1.877 1.977 0.918
C 0.900 2.956 1.075
C -0.442 2.583 1.060
C -0.802 1.251 0.888
C 0.173 0.261 0.729
C -0.207 -1.140 0.418
F 0.719 -1.987 1.046
F -1.416 -1.416 1.078
H 2.277 -0.114 0.619
H 2.923 2.253 0.928
H 1.178 3.993 1.203
H -1.212 3.334 1.184
H -1.843 0.963 0.875
H -0.275 -1.420 -0.964
C -1.069 -2.825 -2.280
O -0.332 -1.664 -2.134
H -0.448 -3.702 -2.533
H -1.821 -2.738 -3.081
H -1.620 -3.090 -1.362

Product (Å), +33 kJ/mol from the start
C 1.579 0.675 0.812
C 1.931 1.994 1.064
C 0.951 2.974 1.219
C -0.388 2.606 1.120
C -0.744 1.288 0.868
C 0.233 0.293 0.704
C -0.138 -1.074 0.300
F 0.778 -1.967 0.903
F -1.363 -1.392 0.943
H 2.342 -0.080 0.692
H 2.977 2.263 1.144
H 1.227 4.003 1.408
H -1.162 3.353 1.244
H -1.785 1.008 0.790
H -0.311 -1.410 -1.453
C -1.229 -2.920 -2.260
O -0.523 -1.720 -2.402
H -0.587 -3.798 -2.413
H -2.034 -2.969 -3.001
H -1.676 -3.007 -1.265

Bond lengths, start to saddle to product (Å; atoms in order): C7-H15 1.10, 1.41, 1.79; H15-O17 1.92, 1.20, 1.02